Isomers by computed energy, kcal/mol (gas phase, no zero-point energy; best shapes found)

| isomer | energy |
|---|---|
| C1=CS[SiH2]C1 | 0 |
| C1[SiH2][C@H]2S[C@@H]12 | 33 ± 1 |
| C=CSC=[SiH2] | 62 ± 1 |

| isomer | energy |
|---|---|
| CO/C=C/B(O)O | 0 |
| COCC1OB1O | 41 ± 1 |
| C=[O+]CC=[B-](O)O | 68 ± 2 |